Computed reactions and their energies (gas phase, no zero-point energy; relative to separate molecules; closed-shell steps only; ±3 kJ/mol)

CC(C)N[OH:1].CC(C)[C:2]#[C:3]Br → CC(C)N[O:1]/[C:3](Br)=[CH:2]/C(C)C (addition): broken O1–H4; formed O1–C3, H4–C2; ΔE = -149 kJ/mol